Reactions found by calculation (gas phase, no zero-point energy; products apart)

reactant: Br[C:3]#C[C:2]1([Cl:1])OCO1
product: Br[C:3](=C=[C:2]1OCO1)[Cl:1]
bonds: broken Cl1–C2; formed Cl1–C3
reaction energy: -4.3 ± 0.6 kcal/mol
barrier: 36.0 ± 0.6 kcal/mol

reactant: Br[C:4]#[C:3][C:2]1([Cl:1])OCO1
product: Br[C:4]1=[C:3]([Cl:1])[C:2]12OCO2
bonds: broken Cl1–C2; formed Cl1–C3, C2–C4
reaction energy: +4.2 ± 0.6 kcal/mol
barrier: 38.5 ± 0.6 kcal/mol

reactant: Cl[C:1]1(C#CBr)[O:2][CH2:3][O:4]1
product: Cl[C:1](C#CBr)=[O:2].[CH2:3]=[O:4]
bonds: broken C1–O4, O2–C3
reaction energy: -7.6 ± 0.6 kcal/mol
barrier: 40.1 ± 0.6 kcal/mol

reactant: Cl[C:1]1(C#[C:2]Br)O[CH2:3][O:4]1
product: Cl[C:1](=C=[CH:2]Br)O[CH:3]=[O:4]
bonds: broken C1–O4, C3–H5; formed C2–H5
reaction energy: -31.4 ± 0.6 kcal/mol
barrier: 58.2 ± 0.6 kcal/mol

reactant: C=C(C)N[Si@H:1](OC)[C@@H:2](OC)[Br:3]
product: C=C(C)N[Si:1](OC)([CH2:2]OC)[Br:3]
bonds: broken Si1–H4, C2–Br3; formed Si1–Br3, C2–H4
reaction energy: -33.5 ± 0.8 kcal/mol
barrier: 35.1 ± 0.8 kcal/mol

reactant: CO[C@@H](Br)[Si@H:2](NC(C)=[CH2:1])OC
product: COC(Br)/[Si:2](=[NH+]/[C-](C)[CH3:1])OC
bonds: broken Si2–H3; formed C1–H3
reaction energy: +30.0 ± 0.8 kcal/mol
barrier: 50.6 ± 0.8 kcal/mol

reactant: CO[C@@H](Br)[Si@@H](OC)[NH:2]C(C)=[CH2:1]
product: CO[C@@H](Br)[Si@@H](OC)[N:2]=C(C)[CH3:1]
bonds: broken N2–H3; formed C1–H3
reaction energy: +1.7 ± 0.8 kcal/mol
barrier: 67.9 ± 0.8 kcal/mol

reactant: C=C([CH3:1])[NH:2][Si@H:3](OC)[C@H](Br)OC
product: C=C([CH2:1][Si@H:3](OC)[C@H](Br)OC)[NH2:2]
bonds: broken C1–H4, N2–Si3; formed C1–Si3, N2–H4
reaction energy: +16.6 ± 0.8 kcal/mol
barrier: 82.1 ± 0.8 kcal/mol

reactant: C=C(C)N[Si@@H:1]([C@H](Br)OC)[O:2][CH3:3]
product: C=C(C)N[Si@:1]([C@H](Br)OC)([OH:2])[CH3:3]
bonds: broken Si1–H4, O2–C3; formed Si1–C3, O2–H4
reaction energy: -25.7 ± 0.8 kcal/mol
barrier: 109.6 ± 2.1 kcal/mol

reactant: CC#C[C:1]#C/C(=C\[CH3:2])CC
product: CC#C[CH:1]=C=C(C=[CH2:2])CC
bonds: broken C2–H3; formed C1–H3
reaction energy: +6.5 ± 0.4 kcal/mol
barrier: 52.4 ± 0.4 kcal/mol